Calculated barriers for different R in [R]COC(=O)O (loss of carbon dioxide) (electronic energies, gas phase; products apart; lowest routes found; machine-learned potential, ±0.018 eV)

R = acetoxy: CC(=O)OCOC(=O)O → CC(=O)OCO.O=C=O

barrier relative to R = H, reaction energy (eV)
- carbamoyl  -0.35  -0.09
- methylsulfonyl  -0.23  -0.24
- bromo  -0.08  -0.17
- chloro  -0.07  -0.17
- dimethylphosphino  -0.07  -0.02
- fluoro  -0.07  -0.05
- phenyl  -0.06  +0.02
- methoxymethyl  -0.05  -0.08
- methoxy  -0.05  -0.11
- isopropenyl  -0.04  0.00
- methoxycarbonyl  -0.04  -0.14
- trimethylsilyl  -0.03  +0.08
- 4-pyridyl  -0.03  -0.01
- silyl  -0.02  +0.06
- fluoromethyl  -0.02  -0.07
- isopropyl  -0.01  +0.06
- 4-cyanophenyl  -0.01  +0.01
- propynyl  -0.01  -0.04
- chloromethyl  -0.01  -0.07
- tert-butyl  0.00  +0.05
- ethynyl  0.00  -0.06
- H  0.00  +0.05
- amino  0.00  +0.09
- mercapto  +0.01  -0.04
- cyclobutyl  +0.01  +0.05
- difluoromethyl  +0.01  -0.10
- trifluoromethyl  +0.01  -0.14
- carboxymethyl  +0.01  -0.10
- cyanomethyl  +0.02  -0.07
- 2-thienyl  +0.02  0.00
- oxiranyl  +0.02  -0.09
- hydroxy  +0.03  -0.01
- 2-hydroxyethyl  +0.03  -0.02
- cyano  +0.04  -0.12
- acetoxy  +0.05  -0.26
- methylsulfinyl  +0.05  -0.30
- formyl  +0.06  -0.16
- acetyl  +0.07  -0.16
- 2-furyl  +0.08  0.00
- carboxy  +0.09  -0.14
- dihydroxyboryl  +0.09  0.00
- aminomethyl  +0.10  -0.05
- trifluoromethoxy  +0.13  -0.20
- dimethylamino  +0.15  +0.03
(R = H: 1.92 eV)